Easiest reactions found, calculated (gas phase, electronic energies; reactants and products apart; closed-shell steps only; ±3 kJ/mol)

{"reactant": "C=C(N)SC=N.CCc1cooc1=O", "reactions_kj_mol": [{"product": "CCC1=COOC1(O)CC(=N)SC=N", "reaction_energy": 3, "barrier": 127, "type": "addition"}, {"product": "CCC1=COOC1OCC(=N)SC=N", "reaction_energy": 53, "barrier": 271, "type": "addition"}, {"product": "C=C(NC1(CC)COOC1=O)SC=N", "reaction_energy": -18, "barrier": 312, "type": "addition"}]}

* * *

{"reactant": "C#C[C@H](C(=O)CO)[C@@](C)(N)F", "reactions_kj_mol": [{"product": "C#CC(C(C)=N)C(=O)CO.F", "reaction_energy": 64, "barrier": 188, "type": "loss of hydrogen fluoride"}, {"product": "C=C=CC(=O)CO.CC(=N)F", "reaction_energy": 46, "barrier": 202}, {"product": "C#C[C@H](/C(O)=C\\O)[C@@](C)(N)F", "reaction_energy": 36, "barrier": 309, "type": "[1,3] hydrogen shift"}, {"product": "C[C@](N)(F)[C@@H]1C=COCC1=O", "reaction_energy": -104, "barrier": 351}]}

* * *

{"reactant": "CC1=C(C(=O)Br)N1", "reactions_kj_mol": [{"product": "CC(=N)C(Br)=C=O", "reaction_energy": -177, "barrier": 60}, {"product": "Br.CC1=NC1=C=O", "reaction_energy": 60, "barrier": 90, "type": "loss of hydrogen bromide"}, {"product": "C=C1N/C1=C(/O)Br", "reaction_energy": 23, "barrier": 190, "type": "[1,5] hydrogen shift"}]}

* * *

{"reactant": "CC(P)P(C)O.CCP(O)CS", "reactions_kj_mol": [{"product": "CC.CC(P)P(C)OP(O)CS", "reaction_energy": -67, "barrier": 253}, {"product": "CCP.CCP(CS)OP(C)O", "reaction_energy": -64, "barrier": 265}]}